Easiest reactions found, calculated (gas phase, no zero-point energy; relative to the pair in contact; products in contact; ±0.5 kcal/mol)

reactant: C/C=C/CCl.[Cl-]
product: C=CC(C)Cl.[Cl-]
barrier: 20 kcal/mol
reaction energy: -3 kcal/mol

reactant: C/C=C/CCl.[Cl-]
product: C=CC=C.Cl.[Cl-]
barrier: 29 kcal/mol
reaction energy: 12 kcal/mol

reactant: C/C=C/CCl.[Cl-]
product: C=C=CC.Cl.[Cl-]
barrier: 37 kcal/mol
reaction energy: 14 kcal/mol


reactant: C/C=C\OC.[Br-]
product: C/C=C\[O-].CBr
barrier: 33 kcal/mol
reaction energy: 29 kcal/mol

reactant: C/C=C\OC.[Br-]
product: C/C=C/Br.C[O-]
barrier: 73 kcal/mol
reaction energy: 53 kcal/mol